CSC(=O)CC(F)F with 11 partners: lowest computed barriers found (gas phase, electronic energies; reactants and products apart; closed-shell steps only; ±0.8 kcal/mol)

| partner | products | barrier (kcal/mol) | reaction energy (kcal/mol) |
|---|---|---|---|
| diazomethane | CSC1(CC(F)F)CN=NO1 | 22.1 | 2.4 |
| formonitrile oxide | CSC1(CC(F)F)OC=NO1 | 22.2 | -24.0 |
| vinyl alcohol | CSC(O)(CC=O)CC(F)F | 23.6 | -11.7 |
| phosphaethene | CPO/C(=C\C(F)F)SC | 25.8 | -15.2 |
| 1,3-butadiene | CSC1(CC(F)F)CC=CCO1 | 37.3 | -13.9 |
| methanol | COC(=O)CC(F)F.CS | 37.9 | -6.0 |
| boron trifluoride | CSB(F)F.O=C(F)CC(F)F | 39.3 | 34.5 |
| hydrogen sulfide | CSC(O)(S)CC(F)F | 41.0 | 2.1 |
| water | CS.O=C(O)CC(F)F | 43.1 | -1.2 |
| hydrogen cyanide | CS/C(=C/C(F)F)OC=N | 43.7 | 14.4 |
| imidazole | CSC(O)(CC(F)F)n1ccnc1 | 56.2 | -1.1 |